Calculated reactions, lowest barriers found (gas phase, no zero-point energy; products apart; closed-shell steps only)

**F[C@]12CC[C@@]1(F)[C@H]2Cl**

| product | reaction energy (kJ/mol) | barrier (kJ/mol) |
|---|---|---|
| FC1=CC(F)(Cl)CC1 | -158 ± 2 | 60 ± 3 |
| FC1(F)CC/C1=C\Cl | -82 ± 2 | 236 ± 9 |

**C[C@H]1OC[C@H](N)O1**

| product | reaction energy (kJ/mol) | barrier (kJ/mol) |
|---|---|---|
| CC=O.N=CCO | 93 ± 2 | 203 ± 2 |
| CC(O)OCC=N | 50 ± 2 | 238 ± 2 |
| CC(O)O/C=C/N | 58 ± 2 | 273 ± 2 |
| C=COC(N)CO | 66 ± 2 | 282 ± 2 |
| C=COCC(N)O | 66 ± 2 | 289 ± 2 |
| CC1OC=CO1.N | 95 ± 2 | 309 ± 2 |
| CCOC(N)C=O | 44 ± 2 | 341 ± 2 |
| C=C(N)OC(C)O | 18 ± 2 | 367 ± 2 |
| CC(N)=O.CC=O | -28 ± 2 | 376 ± 2 |

**C=C(CS)C(S)CN**

| product | reaction energy (kJ/mol) | barrier (kJ/mol) |
|---|---|---|
| C/C(=C/S)CS.C=N | 84 ± 2 | 207 ± 2 |
| C[C@]1(CS)S[C@@H]1CN | -28 ± 2 | 211 ± 2 |
| C=C(CS)[C-](S)C[NH3+] | 208 ± 2 | 247 ± 2 |
| C=C(/C=C/N)CS.S | 51 ± 2 | 276 ± 9 |
| C=C(CS)C(N)CS | 0 ± 2 | 287 ± 2 |
| C=C(C=S)CS.CN | 87 ± 2 | 302 ± 2 |
| C=CCS.NCC=S | 106 ± 2 | 340 ± 2 |

**C=C(NOC)N(N)C(C)=O**

| product | reaction energy (kJ/mol) | barrier (kJ/mol) |
|---|---|---|
| C=O.CC(=N)N(N)C(C)=O | -130 ± 3 | 131 ± 3 |
| C/C(O)=N\N.C=C=NOC | 152 ± 3 | 208 ± 3 |

**CN1CNC2CN2C1**

| product | reaction energy (kJ/mol) | barrier (kJ/mol) |
|---|---|---|
| C=NC1CN1CNC | 43 ± 2 | 232 ± 2 |
| CC1N=CN(C)CN1 | -135 ± 2 | 251 ± 9 |
| CC1=NCN(C)CN1 | -139 ± 2 | 252 ± 9 |
| CN1CNC2[CH-][NH+]2C1 | 211 ± 2 | 284 ± 2 |
| CN1CN=CCNC1 | -56 ± 2 | 354 ± 2 |

**C/C=C(\F)C(C)C**

| product | reaction energy (kJ/mol) | barrier (kJ/mol) |
|---|---|---|
| CC=C=C(C)C.F | 106 ± 2 | 302 ± 2 |
| C/C=C1\CC1C.F | 137 ± 2 | 407 ± 2 |
| C/C=C\F.C=CC | 121 ± 2 | 491 ± 2 |
| CC=C=CC.CF | 174 ± 2 | 499 ± 2 |

**CC(=O)[Si](C)(N)O**

| product | reaction energy (kJ/mol) | barrier (kJ/mol) |
|---|---|---|
| CC(=O)[Si](C)([NH3+])[O-] | 103 ± 2 | 178 ± 2 |
| C[C@]1(O)O[Si@]1(C)N | 131 ± 2 | 193 ± 2 |
| C.C[Si](N)=O.[C-]#[O+] | 128 ± 2 | 247 ± 2 |
| C[C@]1(O)N[Si@]1(C)O | 150 ± 2 | 252 ± 2 |
| C.CC(=O)[Si](N)=O | 148 ± 2 | 270 ± 2 |
| C=C(O)[Si](C)(N)O | 29 ± 2 | 282 ± 2 |

**CC[C@H]1C[SiH2][C@@](C)(N)C1**

| product | reaction energy (kJ/mol) | barrier (kJ/mol) |
|---|---|---|
| CC[C@H]1C[SiH-][C@@](C)([NH3+])C1 | 204 ± 3 | 239 ± 3 |
| CC[C@@H]1C[C@H](C)[Si@H](N)C1 | -127 ± 3 | 274 ± 3 |
| C=C1CC(CC)C[SiH2]1.N | 55 ± 3 | 291 ± 3 |
| CCC1C=C(C)[SiH2]C1.N | 36 ± 3 | 296 ± 3 |
| C=C(CC)CC(C)(N)[SiH3] | 92 ± 3 | 315 ± 3 |